Computed activation energies (gas phase, no zero-point energy; relative to separate molecules; from a machine-learned potential, ±0.6 kcal/mol)

Reactant: CSCN=C=O.O=CO
Product: CSCNC(=O)OC=O
Barrier: 10.6 kcal/mol

Reactant: CSCN=C=O.O=CO
Product: CSCN(C=O)C(=O)O
Barrier: 40.6 kcal/mol

Reactant: CSCN=C=O.O=CO
Product: CSC/N=C(/O)OC=O
Barrier: 43.9 kcal/mol

Reactant: CSCN=C=O.O=CO
Product: CS/C=N/C(=O)OCO
Barrier: 51.1 kcal/mol

Reactant: CSCN=C=O.O=CO
Product: CS/C=N\C(=O)C(O)O
Barrier: 58.0 kcal/mol

---

Reactant: CN(C)CN=C=O.O=CO
Product: CN(C)CNC(=O)OC=O
Barrier: 12.5 kcal/mol

Reactant: CN(C)CN=C=O.O=CO
Product: CN(C)C/N=C(/O)OC=O
Barrier: 21.8 kcal/mol

Reactant: CN(C)CN=C=O.O=CO
Product: CN(C)/C=N/C(=O)OCO
Barrier: 44.0 kcal/mol

Reactant: CN(C)CN=C=O.O=CO
Product: CN(C)C/N=C(/O)C(=O)O
Barrier: 80.5 kcal/mol

Reactant: CN(C)CN=C=O.O=CO
Product: CN(CN=C=O)CC(O)O
Barrier: 87.0 kcal/mol

---

Reactant: O=C=NCF.O=CO
Product: O=CO/C(O)=N\CF
Barrier: 19.0 kcal/mol

Reactant: O=C=NCF.O=CO
Product: O=COC(=O)NCF
Barrier: 37.3 kcal/mol

Reactant: O=C=NCF.O=CO
Product: O=C(/N=C\F)C(O)O
Barrier: 60.5 kcal/mol